[R]CC#N with cyclopentadiene (addition): computed barriers against R (gas phase, no zero-point energy; relative to separate molecules; lowest routes found; machine-learned potential, ±3 kJ/mol)

R = hydroxymethyl: C1=CCC=C1.N#CCCO → N#C[C@H](CO)[C@@H]1C=CCC1

| R | barrier relative to R = H (kJ/mol) | reaction energy (kJ/mol) |
|---|---|---|
| cyanomethyl | -19 | -84 |
| carboxy | -46 | -85 |
| fluoromethyl | -13 | -83 |
| vinyl | -49 | -82 |
| methylthio | -41 | -87 |
| hydroxymethyl | -9 | -83 |
| methoxycarbonyl | -38 | -85 |
| H | 0 | -76 |
| methoxymethyl | -4 | -83 |
| methoxy | -23 | -95 |
(R = H: 221 kJ/mol)